Easiest reactions found, calculated (gas phase, no zero-point energy; products apart)

Start: OCOC(O)(CO)NS
* O=C(CO)NS.OCO, barrier 37.2 ± 0.6 kcal/mol   energy change 0.5 ± 0.6 kcal/mol
* C=O.O.O=C(CO)NS, barrier 39.0 ± 0.6 kcal/mol   energy change 14.5 ± 0.6 kcal/mol
* C=O.OCC(O)(O)NS, barrier 48.6 ± 0.6 kcal/mol   energy change 16.6 ± 0.6 kcal/mol  (loss of formaldehyde)
* OC/C(O)=N\S.OCO, barrier 53.8 ± 0.6 kcal/mol   energy change 13.0 ± 0.6 kcal/mol
* O.OCO/C(CO)=N/S, barrier 64.6 ± 0.6 kcal/mol   energy change 13.2 ± 0.6 kcal/mol  (loss of water)


Start: CC1C=CN1C
* C/C=C/C=N/C, barrier 26.6 ± 0.4 kcal/mol   energy change -21.7 ± 0.4 kcal/mol  (ring opening)
* CC1=[N+](C)[CH-]C1, barrier 53.3 ± 0.4 kcal/mol   energy change 28.9 ± 0.4 kcal/mol  ([1,2] hydrogen shift)


Start: C/C=C(\CSN)O[SiH3]
* C=C(CC)O[SiH3].N=S, barrier 38.6 ± 0.6 kcal/mol   energy change 38.7 ± 2.1 kcal/mol
* C/C=C(\C=S)O[SiH3].N, barrier 56.5 ± 0.6 kcal/mol   energy change 11.2 ± 0.6 kcal/mol  (loss of ammonia)
* CC#CCSN.O[SiH3], barrier 83.0 ± 0.6 kcal/mol   energy change 28.7 ± 0.6 kcal/mol
* C/C=C\CSN.O=[SiH2], barrier 84.5 ± 0.6 kcal/mol   energy change 31.1 ± 0.6 kcal/mol
* C=CC(C)(O[SiH3])SN, barrier 90.6 ± 2.1 kcal/mol   energy change 2.4 ± 0.6 kcal/mol
* C[C@H]1NSC[C@H]1O[SiH3], barrier 98.2 ± 0.6 kcal/mol   energy change -10.3 ± 0.6 kcal/mol